Computed activation energies (electronic energies, gas phase; relative to separate molecules; ±4 kJ/mol)

From N[C@H](O)[C@@H](CCF)C1=CC1
→ N.O=CC(CCF)C1=CC1: barrier 180 kJ/mol  (loss of ammonia)
→ N=CC(CCF)C1=CC1.O: barrier 248 kJ/mol  (loss of water)

* * *

From C/C(S)=N\C#N.FC1=CCCO1
→ C[C@]1(S)N=C=N[C@]2(F)OCC[C@@H]21: barrier 127 kJ/mol  ([4+2] cycloaddition)
→ C=C(S)N(C#N)C1(F)CCCO1: barrier 146 kJ/mol  (addition)
→ C[C@H](S)N(C#N)[C@]1(F)C=CCO1: barrier 156 kJ/mol  (addition)
→ CC(=S)N(C#N)[C@H]1CCO[C@@H]1F: barrier 159 kJ/mol  (addition)
→ C[C@]1(S)N=C=N[C@H]2CCO[C@]21F: barrier 172 kJ/mol  ([4+2] cycloaddition)
→ C[C@]1(S)N=C=N[C@@H]2CCO[C@@]21F: barrier 183 kJ/mol  ([4+2] cycloaddition)

* * *

From CC[C@]1(OC)O[C@H]1NC
→ CCC(O)(/C=N/C)OC: barrier 92 kJ/mol
→ CCC(=O)/C=N/C.CO: barrier 113 kJ/mol  (loss of methanol)